Loss of hydrogen chloride, calculated (electronic energies, gas phase; products apart; closed-shell steps only; machine-learned potential, ±0.6 kcal/mol)

(barrier, reaction energy; kcal/mol)
- CC[C@](C)(O)[C@H](O)Cl → CCC(C)(O)C=O.Cl: 35.9, 10.8
- C[C@H]1NN[C@](C)(Cl)O1 → CC1=NNC(C)O1.Cl: 11.0, 7.2
- CCO/C(C)=C(\C)Cl → C=C=C(C)OCC.Cl: 73.6, 30.3
- C=COC(C=C)C(=O)Cl → C=COC(=C=O)C=C.Cl: 49.1, 31.1